Calculated start, saddle point and product (electronic energies, gas phase; ±1.8 kJ/mol)

O=C=C1N=CC1F → O=C=C=N/C=C/F (ring opening)

9
reactant, positions in Å
O 0.61 -2.73 1.35
C 0.47 -1.66 0.93
C 0.31 -0.47 0.40
N 1.16 0.69 0.37
C 0.29 1.34 -0.34
C -0.78 0.28 -0.35
F -1.17 -0.22 -1.56
H 0.38 2.35 -0.71
H -1.67 0.51 0.24

9
transition state, 145 kJ/mol above the reactant
O -0.12 -2.90 1.54
C 0.11 -1.81 1.21
C 0.32 -0.71 0.48
N 0.98 0.44 0.65
C 0.59 1.16 -0.39
C -0.65 0.65 -0.85
F -1.04 0.79 -2.11
H 1.10 2.03 -0.77
H -1.49 0.56 -0.17

9
product, 47 kJ/mol relative to the reactant
O 0.21 -2.81 2.27
C 0.41 -1.80 1.74
C 0.28 -0.88 0.74
N 0.79 0.27 0.56
C 0.41 1.01 -0.57
C -0.77 0.85 -1.18
F -1.11 1.63 -2.20
H 1.09 1.78 -0.87
H -1.53 0.14 -0.90

Changing bonds at start, saddle and product (Å; atoms numbered as listed): C3-C6 1.52, 2.14, 2.79


CC1(PN)CO1 → C/C(CO)=P\N

14
reactant, positions in Å
C 0.21 1.13 1.18
C -0.35 0.16 0.18
P 0.39 -1.51 0.15
N 1.89 -1.12 -0.54
C -1.73 0.32 -0.31
O -0.63 0.74 -1.12
H 1.28 1.25 1.02
H 0.05 0.76 2.19
H -0.28 2.10 1.07
H -0.38 -1.93 -0.96
H 1.91 -0.74 -1.48
H 2.62 -1.79 -0.39
H -2.28 -0.53 -0.68
H -2.32 1.13 0.10

14
transition state, 202 kJ/mol above the reactant
C 0.28 1.19 0.95
C -0.40 0.04 0.31
P 0.28 -1.57 -0.08
N 1.96 -1.22 -0.22
C -1.78 0.13 -0.18
O -1.01 0.45 -1.35
H 1.34 1.19 0.71
H 0.19 1.06 2.04
H -0.18 2.13 0.67
H -0.42 -0.71 -1.40
H 2.29 -1.02 -1.15
H 2.55 -1.90 0.22
H -2.35 -0.79 -0.26
H -2.37 0.97 0.16

14
product, -64 kJ/mol relative to the reactant
C 0.56 1.16 0.28
C -0.24 -0.10 0.11
P 0.26 -1.66 0.36
N 1.83 -1.55 0.93
C -1.67 0.07 -0.32
O -1.77 0.66 -1.61
H 1.61 1.02 0.02
H 0.52 1.52 1.31
H 0.17 1.94 -0.36
H -1.27 0.12 -2.22
H 2.35 -0.70 0.95
H 2.40 -2.38 0.92
H -2.19 -0.89 -0.30
H -2.19 0.75 0.34

Bond lengths, start to saddle to product (Å; atoms in order): C2-O6 1.45, 1.81, 2.43; P3-H10 1.42, 1.72, 3.48; O6-H10 2.69, 1.30, 0.96


C=C(C)C=C=C(C)C=O → CC1=C/C(=C(\C)C=O)C1 (ring closure (ring of 4))

19
reactant, positions in Å
C -1.55 1.60 0.08
C -0.24 1.80 -0.10
C 0.32 3.07 -0.67
C 0.77 0.78 0.26
C 0.54 -0.51 0.27
C 0.26 -1.80 0.30
C 0.44 -2.73 -0.86
C -0.25 -2.35 1.57
O -0.55 -3.52 1.71
H -2.27 2.35 -0.21
H -1.92 0.68 0.52
H 0.86 2.87 -1.60
H 1.02 3.53 0.02
H -0.47 3.79 -0.88
H 1.77 1.12 0.50
H -0.51 -3.20 -1.10
H 1.13 -3.53 -0.59
H 0.81 -2.21 -1.73
H -0.35 -1.63 2.40

19
transition state, 137 kJ/mol above the reactant
C -1.12 1.24 0.63
C 0.03 1.76 0.01
C 0.07 2.92 -0.94
C 1.05 0.84 0.26
C 0.34 -0.31 0.50
C 0.10 -1.61 0.32
C 0.88 -2.48 -0.63
C -1.01 -2.22 1.05
O -1.31 -3.40 0.96
H -2.12 1.41 0.23
H -1.08 1.00 1.68
H -0.25 2.60 -1.93
H 1.09 3.29 -1.03
H -0.57 3.73 -0.61
H 2.12 0.98 0.29
H 0.22 -2.87 -1.40
H 1.29 -3.33 -0.10
H 1.68 -1.92 -1.10
H -1.59 -1.54 1.70

19
product, -35 kJ/mol relative to the reactant
C -1.03 0.87 0.24
C 0.10 1.74 -0.30
C 0.16 3.20 -0.52
C 0.95 0.71 -0.47
C -0.02 -0.27 0.03
C -0.05 -1.60 0.23
C 1.10 -2.52 -0.05
C -1.28 -2.18 0.77
O -1.42 -3.36 1.01
H -1.92 0.82 -0.38
H -1.31 1.05 1.28
H -0.63 3.52 -1.20
H 1.12 3.50 -0.94
H 0.01 3.74 0.42
H 1.96 0.63 -0.84
H 0.81 -3.27 -0.79
H 1.39 -3.06 0.85
H 1.96 -1.97 -0.42
H -2.10 -1.46 0.96

Bond lengths, start to saddle to product (Å; atoms in order): C1-C5 2.97, 2.14, 1.54